Calculated reactions, lowest barriers found (gas phase, no zero-point energy; reactants and products apart; closed-shell steps only)

From C=C(O)C(N)/C=C/C
- C=C=O.CC/C=C/N: activation energy 48.5 ± 0.6 kcal/mol   ΔE = 16.7 ± 0.6 kcal/mol
- C=C[C@@H]1[C@@H](N)[C@@]1(C)O: activation energy 53.6 ± 0.6 kcal/mol   ΔE = 10.6 ± 0.6 kcal/mol
- C[C@@H]1C[C@]2(O)[C@H]1[C@H]2N: activation energy 60.2 ± 0.6 kcal/mol   ΔE = 16.4 ± 0.6 kcal/mol
- C[C@@H]1CC(=O)[C@H](N)C1: activation energy 68.0 ± 2.1 kcal/mol   ΔE = -25.8 ± 0.6 kcal/mol
- C/C=C/[C@@H]1N[C@@]1(C)O: activation energy 75.6 ± 0.6 kcal/mol   ΔE = 9.9 ± 0.6 kcal/mol
- C/C=C/CN.C=C=O: activation energy 97.7 ± 0.6 kcal/mol   ΔE = 20.4 ± 0.6 kcal/mol

From C/C(O)=C(\C)C1(S)CC1
- CC(=O)C(C)=C1CC1.S: activation energy 40.1 ± 0.6 kcal/mol   ΔE = 16.9 ± 0.6 kcal/mol
- C=C(O)C(C)=C1CC1.S: activation energy 63.3 ± 0.7 kcal/mol   ΔE = 28.4 ± 0.6 kcal/mol

From ClC1=NN[SiH2]1.N#C/N=N\S
- S/N=N\C=N\[SiH]1NN=C1Cl: activation energy 26.8 ± 0.8 kcal/mol   ΔE = -41.9 ± 0.7 kcal/mol
- N=C=NN(S)[SiH]1NN=C1Cl: activation energy 54.6 ± 0.7 kcal/mol   ΔE = -37.5 ± 0.7 kcal/mol

From C/C=C(\BCCC)NC
- C/[C-]=C(\BCCC)[NH2+]C: activation energy 64.2 ± 0.6 kcal/mol   ΔE = 56.5 ± 0.6 kcal/mol
- CN[C@@H]1BC[C@@H](C)[C@@H]1C: activation energy 85.1 ± 0.6 kcal/mol   ΔE = -6.4 ± 0.6 kcal/mol
- C.C=CB/C(=C\C)NC: activation energy 96.0 ± 2.1 kcal/mol   ΔE = 16.7 ± 0.6 kcal/mol